Computed reactions, easiest found (gas phase, electronic energies; reactants and products apart; closed-shell steps only; ±3 kJ/mol)

Start: BNC(C)/C(Cl)=C/C(=C)O
* BNC(C)/C(Cl)=C/C(C)=O, Ea = 243 kJ/mol   ΔE -39 kJ/mol
* C=C(O)/C=C/C(C)NBCl, Ea = 275 kJ/mol   ΔE -150 kJ/mol
* C[C@H]1NBCC(O)=C[C@@H]1Cl, Ea = 290 kJ/mol   ΔE -104 kJ/mol
* BNC(C)/C(Cl)=C/C#C.O, Ea = 348 kJ/mol   ΔE 123 kJ/mol
* BN[C@H]1C[C@]1(Cl)/C=C(/C)O, Ea = 364 kJ/mol   ΔE 32 kJ/mol

Start: O=C1OC(O)CCC1(F)F
* O=CCCC(F)(F)C(=O)O, Ea = 150 kJ/mol   ΔE 11 kJ/mol
* O=C(O)C(F)(F)C/C=C/O, Ea = 245 kJ/mol   ΔE 46 kJ/mol
* O=CC(F)(F)CCC(=O)O, Ea = 267 kJ/mol   ΔE -3 kJ/mol
* O.O=C1OC=CCC1(F)F, Ea = 322 kJ/mol   ΔE 80 kJ/mol
* CCC(F)(F)C(=O)OC=O, Ea = 389 kJ/mol   ΔE 23 kJ/mol

Start: CC(=O)NCBr.[SiH4]
* CC(NCBr)O[SiH3], Ea = 159 kJ/mol   ΔE -107 kJ/mol